Computed reactions and their energies (gas phase, electronic energies; products apart; ±0.6 kcal/mol)

C/C(C=[S:1])=[CH:2]\C(O)[PH2:3]>>C/C(=C\[SH:1])[C@H:2]1[C@H](O)[PH:3]1
broken P3-H4; formed S1-H4, C2-P3
ΔE 1.0 kcal/mol

C/C(C=[S:1])=C\[CH:2](O)P>>CC(=C/[SH:1])/C=[C:2](\O)P
broken C2-H3; formed S1-H3
ΔE -2.9 kcal/mol

C/C(C=S)=C\[CH:1]([OH:2])[PH2:3]>>C/C(C=S)=C\[CH:1]=[PH:3].[OH2:2]
broken C1-O2, P3-H4; formed O2-H4
ΔE 2.9 kcal/mol

C/[C:1](C=S)=[CH:2]\C(O)[PH2:3]>>C[C@@H:1](C=S)[C@H:2]1[C@H](O)[PH:3]1
broken P3-H4; formed C1-H4, C2-P3
ΔE 2.9 kcal/mol